Calculated reactions, lowest barriers found (gas phase, no zero-point energy; reactants and products apart; machine-learned potential, ±3 kJ/mol)

reaction, reaction energy, barrier (kJ/mol)
N#CCCCN.O=NC=C=NO >> NCCCc1n/c(=N\O)cno1  -257  45
CC(Br)=C=O.N/C=C(\F)CN >> C[C@@]1(Br)C(=O)[C@](F)(CN)[C@H]1N  -121  43
CC(Br)=C=O.N/C=C(\F)CN >> C/C(Br)=C/O.N=C/C(F)=C/N  -43  104
CC(Br)=C=O.N/C=C(\F)CN >> CC(Br)C(=O)N/C=C(\F)CN  -194  146
CC(Br)=C=O.N/C=C(\F)CN >> C[C@@H](Br)C(=O)[C@@](F)(C=N)CN  -147  165
CC(Br)=C=O.N/C=C(\F)CN >> C=C(Br)C(=O)[C@@H](N)[C@H](F)CN  -118  167
C=C([C@@H](C)O)[C@](C)(Cl)SC >> C=C(SC)C(=C)C(C)O.Cl  70  150
C=C([C@@H](C)O)[C@](C)(Cl)SC >> C/C(Cl)=C(\C)C(C)O.C=S  96  175
C=C([C@@H](C)O)[C@](C)(Cl)SC >> CS[C@@](C)(Cl)[C@@]1(C)O[C@@H]1C  29  291
CC(Cl)=C(O)O.CCPF >> CCP(F)C(O)(O)C(C)Cl  -104  160
CC(Cl)=C(O)O.CCPF >> CCP(F)C(C)(Cl)C(O)O  -115  161
CC(Cl)=C(O)O.CCPF >> CC.OC(O)=C(Cl)CPF  1  341